Addition: 25 computed examples (gas phase, no zero-point energy; relative to separate molecules; closed-shell steps only)

reaction energy in kcal/mol
C#CC=C=O.C=P → C#CC#COCP: 13.3 ± 0.5
CSC=C=O.NO → CSCC(=O)ON: -37.9 ± 0.5
COC=C=O.c1cc[nH]c1 → COC(=C=O)C1C=CCN1: 1.7 ± 0.7
COC(=O)C=C=O.c1ccoc1 → COC(=O)C(=C=O)C1CC=CO1: -6.9 ± 0.5
C=CO.O=C=CC(=O)O → C=CO/C(O)=C\C(=O)O: -7.6 ± 0.4
C=CC(O)(F)S.SC1=CCC=N1 → O[C@](F)(S)CC[C@]1(S)C=CC=N1: -27.4 ± 0.8
CN(C)/C=C/S(C)(=O)=O.P → CN(C)CC(P)S(C)(=O)=O: -16.8 ± 0.7
C=P.CC(=O)OC=C=O → C=C(OC=C=O)OPC: -4.2 ± 0.6
CS.O=C=CBr → O/C(=C/Br)CS: -23.7 ± 0.4
CN(C)/C=C/CO.Cl → CN(C)C(Cl)CCO: -21.5 ± 0.6
CN(C)/C=C/c1cccs1.CNC → CNCC(CN(C)C)c1cccs1: -17.7 ± 0.9
CN(C)/C=C/Br.CN(C)C → CN(C)CC([CH-]Br)[NH+](C)C: 35.1 ± 0.7
CP1N=CCO1.S=C1NCSN1 → CP1NC(SC2=NCSN2)CO1: -9.9 ± 0.9
C=CC=C.NCC=C=O → C=CC(C)C(=O)/C=C/N: -36.3 ± 0.6
C#N.CC/C=C/N(C)C → C=NC(/C=C/C)N(C)C: 1.0 ± 0.6
CS.O=C=CC1CC1 → CS/C(O)=C\C1CC1: -14.8 ± 0.6
Br.CC(C)C=C=O → CC(C)/C=C(\O)Br: -10.7 ± 0.5
BrCCC1=CC1.S=C1[C@H]2C[C@@]12Cl → S[C@@]1([C@H]2C=C2CCBr)[C@H]2C[C@]21Cl: -23.5 ± 0.8
C#N.NC(=O)C=C=O → N=COC(=N)C=C=O: 10.7 ± 0.6
CN(C)/C=C\C=O.O → CN(C)C(O)CC=O: -9.6 ± 0.6
C=CC=C.O=C=CCCl → C=CC(C)C(=O)/C=C\Cl: -24.1 ± 0.6
CC#CC=C=O.P → CC=C=CC(=O)P: -26.9 ± 0.5
C=CN(C)C.O=C=CCF → CN(C)CCOC#CCF: 22.1 ± 0.7
C=CC=C=O.CBC → CBCC(=O)/C=C\C: -26.9 ± 0.6
CN(C)/C=C/c1cccs1.O → CN(C)CC(O)c1cccs1: -3.1 ± 0.8